Loss of ketene: 12 computed examples (electronic energies, gas phase; products apart; closed-shell steps only; machine-learned potential)

barrier, reaction energy in kcal/mol
O=C(S)CB(O)O>>C=C=O.OB(O)S  44.0 ± 0.5  23.0 ± 0.5
C=C(O)OCC1NN1>>C=C=O.OCC1NN1  46.9 ± 0.6  11.0 ± 0.6
C[Si](C)(C)CC(=O)S>>C=C=O.C[Si](C)(C)S  50.3 ± 0.6  16.9 ± 0.6
C=COCC(=S)CC>>C=C(S)CC.C=C=O  50.4 ± 0.6  7.6 ± 0.6
O=CCC(=O)S>>C=C=O.O=CS  58.1 ± 0.4  25.2 ± 0.4
CP(C)CC(=O)S>>C=C=O.CP(C)S  59.4 ± 0.5  20.4 ± 0.5
CC(=O)C/C(N)=C(\O)F>>C=C(N)C(O)F.C=C=O  60.0 ± 0.7  25.0 ± 0.6
CC(=O)C=C=C(O)C([SiH3])S>>C#C[C@@H](O)[C@@H]([SiH3])S.C=C=O  77.5 ± 0.7  35.5 ± 0.7
CCC(C)C(C)=O>>C=C=O.CCCC  90.8 ± 0.3  28.8 ± 0.3
C=C(O)C(C)NCC>>C=C=O.CCNCC  92.1 ± 0.6  19.9 ± 0.6
CCC(C)CC(C)=O>>C=C=O.CCC(C)C  94.1 ± 0.3  27.9 ± 0.3
O=C(S)CF>>C=C=O.FS  97.9 ± 0.5  44.6 ± 0.3